Calculated reactions (gas phase, no zero-point energy; reactants and products apart; closed-shell steps only; from a machine-learned potential)

FC(=[C:1]=S)[N:2](C1CN1F)[F:3]>>F/C([C:1](=S)[F:3])=[N:2]/C1CN1F
broken N2–F3; formed C1–F3
barrier 22.5 ± 2.1 kcal/mol   reaction energy -65.3 ± 0.7 kcal/mol

FC(=C=S)N(F)C1[CH2:1][N:2]1[F:3]>>FC(=C=S)N(F)C1[CH:1]=[N:2]1.[FH:3]
broken C1–H4, N2–F3; formed F3–H4
barrier 54.9 ± 0.7 kcal/mol   reaction energy -23.7 ± 0.7 kcal/mol

FC(=C=S)N(F)[CH:1]1C[N:2]1[F:3]>>FC(=C=S)N(F)[C:1]1=[N:2]C1.[FH:3]
broken C1–H4, N2–F3; formed F3–H4
barrier 59.1 ± 0.7 kcal/mol   reaction energy -22.7 ± 0.7 kcal/mol

CN(C)[CH:4]=[CH2:3].FC(F)(F)[O:2][CH2:1]CCl>>CN(C)[CH:4]([O:2]C(F)(F)F)[CH2:3][CH2:1]CCl
broken C1–O2; formed C1–C3, O2–C4
barrier 38.0 ± 0.9 kcal/mol   reaction energy -27.3 ± 0.9 kcal/mol

CN(C)[CH:4]=[CH2:3].F[C:1](F)(OCCCl)[F:2]>>CN(C)[CH:4]([F:2])[CH2:3][C:1](F)(F)OCCCl
broken C1–F2; formed C1–C3, F2–C4
barrier 78.4 ± 0.9 kcal/mol   reaction energy -20.4 ± 0.9 kcal/mol

CC(C)[CH:2]([CH3:1])[Cl:3]>>CC(C)[CH:2]=[CH2:1].[ClH:3]
broken C1–H4, C2–Cl3; formed Cl3–H4
barrier 54.4 ± 0.4 kcal/mol   reaction energy 21.5 ± 0.4 kcal/mol

C[CH:1](C)[CH:2](C)[Cl:3]>>C[C:1](C)=[CH:2]C.[ClH:3]
broken C1–H4, C2–Cl3; formed Cl3–H4
barrier 54.7 ± 0.4 kcal/mol   reaction energy 18.5 ± 0.4 kcal/mol

C[CH:1]([Cl:2])[CH:3](C)C>>C[CH2:1][C:3](C)(C)[Cl:2]
broken C1–Cl2, C3–H4; formed C1–H4, Cl2–C3
barrier 61.7 ± 0.4 kcal/mol   reaction energy -1.8 ± 0.4 kcal/mol

CC([CH:1](C)[Cl:2])[CH3:3]>>C[C@H]1[C@@H:1](C)[CH2:3]1.[ClH:2]
broken C1–Cl2, C3–H4; formed C1–C3, Cl2–H4
barrier 67.2 ± 0.4 kcal/mol   reaction energy 28.0 ± 0.4 kcal/mol

C(C=[CH2:4])=[CH2:3].CC(Cl)[C:1](C)=[O:2]>>C[C@@H](Cl)[C@@:1]1(C)[O:2][CH2:4]C=C[CH2:3]1
formed C1–C3, O2–C4
barrier 28.7 ± 0.7 kcal/mol   reaction energy -21.6 ± 0.7 kcal/mol

C(C=[CH2:4])=[CH2:3].CC(Cl)[C:1](C)=[O:2]>>C[C@@H](Cl)[C@:1]1(C)[O:2][CH2:4]C=C[CH2:3]1
formed C1–C3, O2–C4
barrier 29.3 ± 0.7 kcal/mol   reaction energy -21.8 ± 0.7 kcal/mol

C=C[CH:4]=[CH2:3].CC([CH:1](C)Cl)=[O:2]>>C=C[CH:4]([O:2]/C(C)=[C:1](\C)Cl)[CH3:3]
broken C1–H5; formed O2–C4, H5–C3
barrier 37.9 ± 0.7 kcal/mol   reaction energy -2.2 ± 0.7 kcal/mol

C=C[CH:3]=[CH2:4].CC(Cl)C([CH3:1])=[O:2]>>C=C[C@@H:3]([O:2]C([C@@H](C)Cl)=[CH2:1])[CH3:4]
broken C1–H5; formed O2–C3, H5–C4
barrier 40.5 ± 0.7 kcal/mol   reaction energy -2.8 ± 0.7 kcal/mol

C(C=[CH2:4])=[CH2:3].CC(=O)[CH:1](C)[Cl:2]>>CC(=O)[CH:1](C)[CH2:3]/C=C\[CH2:4][Cl:2]
broken C1–Cl2; formed C1–C3, Cl2–C4
barrier 64.6 ± 0.7 kcal/mol   reaction energy -20.7 ± 0.7 kcal/mol

C=C[CH:4]=[CH2:3].CC(=O)[CH:1](C)[Cl:2]>>C=C[C@@H:4]([C@H:1](C)C(C)=O)[CH2:3][Cl:2]
broken C1–Cl2; formed C1–C4, Cl2–C3
barrier 64.8 ± 2.1 kcal/mol   reaction energy -18.9 ± 0.7 kcal/mol

C[N+](=[CH2:3])[O-:4].ClCC[C:1]#[N:2]>>CN1[CH2:3][N:2]=[C:1](CCCl)[O:4]1
formed C1–O4, N2–C3
barrier 12.3 ± 0.6 kcal/mol   reaction energy -24.6 ± 0.7 kcal/mol

C=[N+:3]([CH3:4])[O-:5].ClCC[C:1]#[N:2]>>C=[N:3][O:5]/[C:1](CCCl)=[N:2]\[CH3:4]
broken N3–C4; formed C1–O5, N2–C4
barrier 68.8 ± 0.7 kcal/mol   reaction energy -8.7 ± 0.6 kcal/mol

C#C[CH2:3][CH:1](CCC#N)[Cl:2]>>C#C/[CH:3]=[CH:1]/CCC#N.[ClH:2]
broken C1–Cl2, C3–H4; formed Cl2–H4
barrier 61.5 ± 0.6 kcal/mol   reaction energy 17.7 ± 0.6 kcal/mol

C#CC[CH:2]([CH2:1]CC#N)[Cl:3]>>C#CC/[CH:2]=[CH:1]/CC#N.[ClH:3]
broken C1–H4, C2–Cl3; formed Cl3–H4
barrier 62.0 ± 0.6 kcal/mol   reaction energy 20.8 ± 0.6 kcal/mol

N#CC[CH2:1][CH:2](Cl)[CH2:3]C#[CH:4]>>C(=[CH2:3])=[CH2:4].N#CC/[CH:1]=[CH:2]/Cl
broken C1–H5, C2–C3; formed C4–H5
barrier 63.7 ± 0.6 kcal/mol   reaction energy 27.8 ± 0.6 kcal/mol

ClC(CC[C:1]#[N:2])[CH2:3]C#[CH:4]>>ClC1CC[C:1](=[NH:2])[CH:4]=C=[CH:3]1
broken C3–H5; formed C1–C4, N2–H5
barrier 90.7 ± 0.6 kcal/mol   reaction energy 10.8 ± 0.6 kcal/mol

C#CCC(Cl)C[CH2:1]C#[N:2]>>C#CCC(Cl)C[CH:1]=C=[NH:2]
broken C1–H3; formed N2–H3
barrier 92.6 ± 0.6 kcal/mol   reaction energy 26.5 ± 0.6 kcal/mol